Loss of hydrogen: 6 computed examples (gas phase, no zero-point energy; products apart; closed-shell steps only)

(reaction energy, barrier; kJ/mol)
- CC(=O)C/C=C\O → CC(=O)/C=C\C=O.[H][H]: 136 ± 1, 288 ± 1
- C[C@@H](O)[Si@@H](O)Cl → C[C@H]1O[Si@]1(O)Cl.[H][H]: 88 ± 2, 247 ± 2
- C[SiH2]C(C)(F)OC(N)N → C[Si@@H]1N[C@@H](N)O[C@]1(C)F.[H][H]: -15 ± 3, 206 ± 3
- O/C=C\S → O=CC=S.[H][H]: 137 ± 1, 266 ± 1
- CP(C)/C=C\O → CP(C)C=C=O.[H][H]: 106 ± 2, 385 ± 2
- O/C=C\B(O)O → O=C=CB(O)O.[H][H]: 102 ± 2, 377 ± 2